Lowest calculated barriers found (gas phase, no zero-point energy; reactants and products apart; closed-shell steps only; from a machine-learned potential)

C1=CCC=C1.CSC(=O)CCO

| product | barrier (kcal/mol) | reaction energy (kcal/mol) |
|---|---|---|
| CS[C@]1(CCO)O[C@H]2C=C[C@@H]1C2 | 35.9 ± 0.8 | 4.1 ± 0.8 |
| O=C(CCO)SCC1C=CCC1 | 54.8 ± 2.2 | -19.7 ± 0.8 |
| CSC(=O)CCOC1C=CCC1 | 56.3 ± 0.8 | -11.1 ± 0.8 |
| CSC(=O)C[C@H](O)[C@@H]1C=CCC1 | 58.2 ± 0.8 | -22.2 ± 0.8 |
| C[C@H]1C=C[C@@H](SC(=O)CCO)C1 | 71.8 ± 0.8 | -21.0 ± 0.8 |

C1=CCC=C1.CSC(=O)CS(C)=O

| product | barrier (kcal/mol) | reaction energy (kcal/mol) |
|---|---|---|
| [CH2-][S+](CC(=O)SC)OC1CC=CC1 | 63.6 ± 0.9 | 16.6 ± 0.9 |
| CSC(=O)C(C1CC=CC1)S(C)=O | 73.5 ± 0.9 | -19.5 ± 0.9 |

C=[N+]=[N-].CSC(=O)CC(F)F

| product | barrier (kcal/mol) | reaction energy (kcal/mol) |
|---|---|---|
| CSC1(CC(F)F)CN=NO1 | 22.1 ± 0.8 | 2.4 ± 0.8 |
| CSC1(CC(F)F)N=NCO1 | 25.3 ± 0.8 | -13.0 ± 0.8 |
| C=NN(SC)C(=O)CC(F)F | 36.4 ± 0.8 | -13.7 ± 0.8 |
| C/[S+]=C(/CC(F)F)OCN=[N-] | 48.0 ± 2.2 | 41.0 ± 2.2 |

CNC.CSC(=O)CC(F)(F)F

| product | barrier (kcal/mol) | reaction energy (kcal/mol) |
|---|---|---|
| CSC(O)(CC(F)(F)F)N(C)C | 32.8 ± 0.8 | -2.5 ± 0.8 |
| CC(F)(F)F.CSC(=O)N(C)C | 55.8 ± 0.9 | -17.5 ± 0.8 |
| CNCC(=O)CC(F)(F)F.CS | 70.2 ± 0.9 | 5.5 ± 0.8 |
| CSN(C)C.O=CCC(F)(F)F | 78.6 ± 2.2 | 20.9 ± 0.8 |
| CC(F)(F)F.CNCC(=O)SC | 90.7 ± 0.8 | -7.6 ± 0.8 |

C=CCC(=O)SC.CNC

| product | barrier (kcal/mol) | reaction energy (kcal/mol) |
|---|---|---|
| CSC(=O)CC(C)N(C)C | 50.8 ± 0.7 | -22.2 ± 0.7 |
| CSC(=O)CCCN(C)C | 83.6 ± 0.7 | -22.2 ± 0.7 |

CNC.CSC(=O)CN(C)C

| product | barrier (kcal/mol) | reaction energy (kcal/mol) |
|---|---|---|
| CSC(O)(CN(C)C)N(C)C | 38.0 ± 0.8 | -1.0 ± 0.8 |
| CNC(=O)CN(C)C.CSC | 82.4 ± 0.8 | -15.1 ± 0.8 |